Easiest reactions found, calculated (electronic energies, gas phase; products apart; from a machine-learned potential)

Start: C/C([O-])=C\C(=O)CCc1ccccc1
  CC(=O)CC(=O)C[CH-]c1ccccc1   reaction energy +28.6 ± 0.6 kcal/mol; activation energy 46.2 ± 0.6 kcal/mol

---

Start: C[C@@H](CO)C[C@@H](S)Br
  Br.CC(CO)CC=S   reaction energy +18.6 ± 0.6 kcal/mol; activation energy 35.6 ± 0.6 kcal/mol
  Br.CC(/C=C/S)CO   reaction energy +17.6 ± 0.6 kcal/mol; activation energy 44.0 ± 0.6 kcal/mol
  CC(/C=C\Br)CO.S   reaction energy +20.6 ± 0.6 kcal/mol; activation energy 71.9 ± 0.6 kcal/mol
  C=C(C)CC(S)Br.O   reaction energy +10.0 ± 0.6 kcal/mol; activation energy 72.4 ± 0.6 kcal/mol
  CC(/C=C/Br)CO.S   reaction energy +20.6 ± 0.6 kcal/mol; activation energy 73.5 ± 2.1 kcal/mol
  CC(C)CO.S=CBr   reaction energy +22.6 ± 0.6 kcal/mol; activation energy 82.5 ± 0.6 kcal/mol
  C=O.CCCC(S)Br   reaction energy +19.3 ± 0.6 kcal/mol; activation energy 92.5 ± 0.6 kcal/mol
  C[C@@H](CO)[C@H](Br)CS   reaction energy -1.3 ± 0.6 kcal/mol; activation energy 98.2 ± 0.6 kcal/mol